Computed activation energies (gas phase, no zero-point energy; machine-learned potential, ±3 kJ/mol)

CC(N)(Br)C1CPC1
  CC(=[NH2+])C1CPC1.[Br-]   barrier 81 kJ/mol
  CC(Br)=C1CPC1.N   barrier 343 kJ/mol

---

CO[C@@H]1C[C@](O)(Cl)[C@]1(O)[SiH3]
  CO[C@@H]1CC(=O)[C@]1(O)[SiH3].Cl   barrier 136 kJ/mol
  COCCC(O)(Cl)C(=O)[SiH3]   barrier 312 kJ/mol

---

C=C(CN)[C@@H](C)[C@H](N)Cl
  C=C(CN)C(C)C=N.Cl   barrier 99 kJ/mol
  C=C(CN)/C(C)=C/N.Cl   barrier 110 kJ/mol
  C/C=C(\C)CN.N=CCl   barrier 245 kJ/mol
  C[C@@H]([C@H](N)Cl)[C@@]1(C)CN1   barrier 314 kJ/mol
  C=C(CN)/C(C)=C\Cl.N   barrier 341 kJ/mol